Computed reactions, easiest found (gas phase, electronic energies; relative to separate molecules; ±0.7 kcal/mol)

Br.Fc1ccccn1

| product | barrier (kcal/mol) | reaction energy (kcal/mol) |
|---|---|---|
| FC1(Br)C=CC=CN1 | 14.7 | +6.8 |
| FC1=NC(Br)C=CC1 | 35.9 | +9.1 |
| FC1(Br)C=CCC=N1 | 36.8 | +15.9 |
| FC1=NCC=CC1Br | 41.6 | +11.4 |
| FC1=CC(Br)CC=N1 | 43.1 | +13.8 |